Easiest reactions found, calculated (gas phase, no zero-point energy; relative to separate molecules; from a machine-learned potential, ±0.8 kcal/mol)

reaction, reaction energy, barrier (kcal/mol)
F.O=C1C=C(CCO)C(=O)N1 -> O=C1C=C(CCO)C(O)(F)N1 | -0.9 | 33.8
F.O=C1C=C(CCO)C(=O)N1 -> O=C1NC(=O)[C@H](CCO)[C@H]1F | -7.7 | 54.2
F.N#CCC1=CC(=O)NC1=O -> N#CCC1=CC(O)(F)NC1=O | 1.9 | 36.8
F.N#CCC1=CC(=O)NC1=O -> N#CCC1=CC(=O)NC1(O)F | 2.8 | 38.2
F.N#CCC1=CC(=O)NC1=O -> N#CC/C(=C/C(N)=O)C(=O)F | 6.2 | 43.2
F.N#CCC1=CC(=O)NC1=O -> N#CCC1(F)CC(=O)NC1=O | -10.1 | 54.8
F.N#CCC1=CC(=O)NC1=O -> N#CC[C@H]1C(=O)NC(=O)[C@@H]1F | -7.1 | 56.1
CC(C)C1=CC(=O)NC1=O.F -> CC(C)C1=CC(O)(F)NC1=O | 3.2 | 33.4
CC(C)C1=CC(=O)NC1=O.F -> CC(C)C1(F)CC(=O)NC1=O | -10.2 | 48.5
CC(C)C1=CC(=O)NC1=O.F -> CC(C)[C@H]1C(=O)NC(=O)[C@@H]1F | -6.0 | 56.0
COC(=O)C1=CC(=O)NC1=O.F -> COC(=O)C1=CC(=O)NC1(O)F | -3.3 | 32.7
COC(=O)C1=CC(=O)NC1=O.F -> COC(=O)C1=CC(O)(F)NC1=O | 2.1 | 33.5
COC(=O)C1=CC(=O)NC1=O.F -> COC(=O)[C@H]1C(=O)NC(=O)[C@@H]1F | -10.2 | 51.7
COC(=O)C1=CC(=O)NC1=O.F -> COC(=O)C1(F)CC(=O)NC1=O | -9.7 | 55.4
O=C1C=CC(=O)N1.OO -> O=C1C=CC(O)(OO)N1 | -3.1 | 35.4
O=C1C=CC(=O)N1.OO -> O=C1CC(OO)C(=O)N1 | -19.6 | 44.9
O=C1C=C(C2CC2)C(=O)N1.S -> O=C1C=C(C2CC2)C(O)(S)N1 | 3.8 | 34.6
O=C1C=C(C2CC2)C(=O)N1.S -> O=C1CC(S)(C2CC2)C(=O)N1 | -17.0 | 45.7
O=C1C=C(C2CC2)C(=O)N1.S -> O=C1NC(=O)[C@H](C2CC2)[C@H]1S | -15.8 | 53.7
O=C1C=C(C2CC2)C(=O)N1.S -> O=C(S)NC(=O)/C=C/C1CC1 | 6.5 | 77.8